Calculated reactions, lowest barriers found (gas phase, no zero-point energy; products apart)

Reactions of C=C(C)[C@](C)(Cl)[C@@]1(S)PS1

| product | barrier (kJ/mol) | reaction energy (kJ/mol) | kind |
|---|---|---|---|
| C=C(C)C(C)(Cl)C(=S)PS | 158 ± 3 | 10 ± 3 |  |
| C=C(C)C(C)(PCl)C(=S)S | 176 ± 3 | -39 ± 3 |  |
| CC1(C)S[C@@]2(PS2)[C@@]1(C)Cl | 199 ± 9 | -44 ± 3 |  |
| C=C(C)C(=C)C1(S)PS1.Cl | 209 ± 3 | 84 ± 3 | loss of hydrogen chloride |

* * *

Reactions of NC1C=NC(=C=O)S1

| product | barrier (kJ/mol) | reaction energy (kJ/mol) | kind |
|---|---|---|---|
| N/C=C/N=C(\[S-])C#[O+] | 98 ± 2 | 46 ± 3 | ring opening |
| N/C=C\N=C(/[S-])C#[O+] | 119 ± 2 | 36 ± 2 | ring opening |
| Nc1cnc(C=O)s1 | 239 ± 2 | -119 ± 2 | [1,5] hydrogen shift |
| NC(=O)c1nccs1 | 277 ± 2 | -214 ± 2 | [1,5] shift of a group |
| N[C@H]1SC2=N[C@H]1C2=O | 288 ± 3 | 271 ± 3 | ring closure (ring of 4) |